Isomers, calculated energies in kJ/mol (electronic energies, gas phase; best shapes found; machine-learned potential, ±1.5 kJ/mol)

isomer,energy
CC=C=C(C=C=O)CC,0
CC#CC1(CC)CC1=O,81
C=C1OC(C)=C=C1CC,113